Loss of acetic acid, calculated (gas phase, no zero-point energy; products apart; closed-shell steps only; from a machine-learned potential, ±0.5 kcal/mol)

reaction energy, barrier in kcal/mol
CC(=O)OC(C)CCN>>C=CCCN.CC(=O)O  18.0  50.5
CC(=O)OC(C)CCCO>>C/C=C/CCO.CC(=O)O  15.0  50.9
C=CCCC(C)OC(C)=O>>C=CCCC=C.CC(=O)O  19.1  52.4
C#CCCC(C)OC(C)=O>>C#CCCC=C.CC(=O)O  19.4  52.7
COCCC(C)OC(C)=O>>C/C=C\COC.CC(=O)O  19.4  52.9
CC(=O)OC(C)CN(C)C>>C/C=C/N(C)C.CC(=O)O  12.7  53.9
CC(=O)OC(C)CN(C)C>>C=CCN(C)C.CC(=O)O  18.7  53.9
CC(=O)OC(C)CP(C)C>>C/C=C/P(C)C.CC(=O)O  16.1  64.8